Computed reactions and their energies (electronic energies, gas phase; reactants and products apart; closed-shell steps only; from a machine-learned potential, ±0.6 kcal/mol)

From CCC(C)(C)C(=O)SO

| product | reaction energy (kcal/mol) | kind |
|---|---|---|
| CCC(C)(C)C(=O)[SH]=O | 25 | [1,2] hydrogen shift |

* * *

From CC/N=C(/OCC)SN

| product | reaction energy (kcal/mol) | kind |
|---|---|---|
| C=C.CCNC(=O)SN | 0 | loss of ethylene |
| C=C.CC/N=C(/O)SN | 18 | loss of ethylene |
| C/C=N/C(=S)OCC.N | 0 | loss of ammonia |
| C/C=N\C(=S)OCC.N | 2 | loss of ammonia |
| C=C.CCOC(=N)SN | 18 | loss of ethylene |
| C[CH-]/[NH+]=C(/OCC)SN | 43 | [1,2] hydrogen shift |

* * *

From C/C(Br)=C(\C)SN

| product | reaction energy (kcal/mol) | kind |
|---|---|---|
| Br.C=C=C(C)SN | 33 | loss of hydrogen bromide |
| C=C(Br)C(C)=S.N | 10 | loss of ammonia |
| C=C(SN)C(C)Br | 1 | [1,3] hydrogen shift |
| CC(=S=N)C(C)Br | 16 | [1,4] hydrogen shift |

* * *

From C=C(O)C=C=O.CB(C)/C=C/O

| product | reaction energy (kcal/mol) | kind |
|---|---|---|
| CB(C)[C@@H]1C(=O)C=C(O)C[C@H]1O | -45 | [4+2] cycloaddition |